Loss of methanol, calculated (electronic energies, gas phase; products apart; closed-shell steps only)

(barrier, reaction energy; kcal/mol)
CO[C@H](O)[C@@](C)(O)[C@@H](C)O → CO.C[C@@H](O)[C@](C)(O)C=O: 46.2 ± 0.4, 14.9 ± 0.4
COC(C)(NC=N)N(C)Cl → C/C(=N\C=N)N(C)Cl.CO: 47.2 ± 0.7, 13.8 ± 0.7
CCNC(=C=C(C)OC)SC → CC#C/C(=N/CC)SC.CO: 49.7 ± 0.8, 15.3 ± 0.8
CO[C@](C)(N)[C@H](F)SCF → CC(=N)C(F)SCF.CO: 54.0 ± 0.7, 14.8 ± 0.7
CO[C@](C)(N)[C@H](F)SCF → C/C(N)=C(\F)SCF.CO: 57.5 ± 0.7, 16.2 ± 0.7
CCC1=C(C)C(C)(OC)OC1 → C=C1OCC(CC)=C1C.CO: 61.0 ± 0.4, 18.8 ± 0.5
COC(C)C(F)=C=O → C=CC(F)=C=O.CO: 67.3 ± 0.6, 16.0 ± 0.6
C/C=C(/C)CCOC → C=C/C(C)=C\C.CO: 68.7 ± 0.3, 12.9 ± 0.3
COC(C)C/N=N\C#N → C=CC/N=N\C#N.CO: 70.0 ± 0.6, 20.5 ± 0.6
COC(C)CC(C)(C)O → C/C=C/C(C)(C)O.CO: 71.0 ± 0.4, 19.8 ± 0.4
BNCCCOC → BNCC=C.CO: 72.4 ± 0.5, 18.1 ± 0.5
COC1(OC)[C@H](C)[C@H]1C → CO.COC1=C(C)C1C: 82.2 ± 0.4, 43.5 ± 0.4